[2+1] cycloaddition: 4 computed examples (electronic energies, gas phase; relative to separate molecules; ±0.7 kcal/mol)

barrier, reaction energy in kcal/mol
C=[N+]=[N-].O=C/C=C/CCO>>C=NN1[C@@H](C=O)[C@@H]1CCO  26.0  -3.5
CN=[N+]=[N-].O=C/C=C\CC(=O)O>>C/N=N/N1[C@H](C=O)[C@@H]1CC(=O)O  31.1  7.4
C=[N+]=[N-].NCc1ccncc1>>C=NN1[C@@H]2C=NC=C[C@@]21CN  42.6  22.6
C=CC=O.C=[N+]=[N-]>>C=NN1CC1C=O  28.9  -3.4